Isomers by computed energy, kcal/mol (gas phase, electronic energies; best shapes found; from a machine-learned potential, ±0.5 kcal/mol)

CC(=O)COCOCc1ccco1  0.0
C/C(O)=C/OCOCc1ccco1  5.6
C/C(O)=C\OCOCc1ccco1  13.5
CC(=O)COCO/C=C1/C=CCO1  17.2

---

CCCC(C)C(=N)CO  0.0
CCC/C(C)=C(\N)CO  2.5
CCC/C(C)=C(\[NH3+])[CH-]O  66.3